Computed barriers and reaction energies (gas phase, electronic energies; products apart; from a machine-learned potential)

C=C[C:1]1(C#CC)[CH2:2][CH2:3][O:4]1>>C=C[C:1](C#CC)=[CH2:2].[CH2:3]=[O:4]
broken C1-O4, C2-C3
energy change +4.6 ± 0.4 kcal/mol, barrier 44.2 ± 2.0 kcal/mol

C(#[C:3]C1([CH:2]=[CH2:1])CCO1)[CH3:4]>>C(=[C:3]1[C@@]2(CCO2)[C@H:2]1[CH3:1])=[CH2:4]
broken C4-H5; formed C1-H5, C2-C3
energy change +17.5 ± 0.4 kcal/mol, barrier 55.4 ± 0.4 kcal/mol

C=C[C:1]1(C#C[CH3:2])CC[O:3]1>>C=C[C:1](=C=C=[CH2:2])CC[OH:3]
broken C1-O3, C2-H4; formed O3-H4
energy change -5.4 ± 0.4 kcal/mol, barrier 62.3 ± 0.4 kcal/mol